[R]CF with hydrogen bromide: calculated barriers against R (gas phase, electronic energies; reactants and products apart; lowest routes found; from a machine-learned potential, ±0.018 eV)

R = cyclopropyl: Br.FCC1CC1 → BrCC1CC1.F

R,barrier relative to R = H / eV,reaction energy / eV
acetamido,-1.15,-0.23
cyclopropyl,-0.99,-0.37
methoxy,-0.92,-0.15
hydroxy,-0.91,-0.23
acetoxy,-0.57,-0.13
2-hydroxyethyl,-0.47,-0.37
hydroxymethyl,-0.43,-0.38
tert-butyl,-0.42,-0.36
methyl,-0.29,-0.34
trifluoromethoxy,-0.25,-0.07
carboxymethyl,-0.16,-0.36
bromo,-0.07,-0.26
fluoromethyl,-0.05,-0.38
H,0.00,-0.43
cyanomethyl,0.11,-0.34
(R = H: 2.26 eV)